Computed reactions, easiest found (electronic energies, gas phase; reactants and products apart; closed-shell steps only; machine-learned potential)

C/C=C(\F)S.OC1=CCN1
* C[C@H](C(F)=S)[C@]1(O)CCN1, reaction energy -41.5 ± 0.7 kcal/mol; activation energy 5.7 ± 0.7 kcal/mol  (addition)
* CC[C@](F)(S)[C@H]1CNC1=O, reaction energy -60.2 ± 0.7 kcal/mol; activation energy 23.2 ± 0.7 kcal/mol  (addition)
* C[C@H]([C@@H](F)S)[C@H]1CN=C1O, reaction energy -42.5 ± 0.7 kcal/mol; activation energy 25.6 ± 0.7 kcal/mol  (addition)
* CC[C@](F)(S)[C@H]1CN=C1O, reaction energy -44.5 ± 0.7 kcal/mol; activation energy 25.7 ± 0.7 kcal/mol  (addition)
* C=C[C@](F)(S)[C@]1(O)CCN1, reaction energy -31.7 ± 0.7 kcal/mol; activation energy 31.5 ± 0.8 kcal/mol  (addition)


C/C=C1/CCC1(N)Cl
* C/C=C1/CCC1=N.Cl, reaction energy +14.0 ± 0.6 kcal/mol; activation energy 22.3 ± 0.6 kcal/mol  (loss of hydrogen chloride)
* CC(Cl)C1=C(N)CC1, reaction energy -0.8 ± 0.6 kcal/mol; activation energy 26.8 ± 0.6 kcal/mol  ([1,3] shift of a group)
* C=CC1=C(N)CC1.Cl, reaction energy +16.9 ± 0.6 kcal/mol; activation energy 56.1 ± 0.6 kcal/mol  (loss of hydrogen chloride)
* C/C=C1/CC=C1Cl.N, reaction energy +21.9 ± 0.6 kcal/mol; activation energy 75.4 ± 0.6 kcal/mol  (loss of ammonia)
* CC[C@]12CC[C@@]1(Cl)N2, reaction energy +14.5 ± 0.6 kcal/mol; activation energy 79.2 ± 0.6 kcal/mol
* C/C=C/CCC(=N)Cl, reaction energy -9.4 ± 0.6 kcal/mol; activation energy 90.7 ± 0.6 kcal/mol
* C/C=C(/CC)C(=N)Cl, reaction energy -10.0 ± 0.6 kcal/mol; activation energy 91.5 ± 0.6 kcal/mol


CC[C@](O)(SS)[C@H](C)N
* CCC(=O)C(C)N.SS, reaction energy +15.7 ± 0.6 kcal/mol; activation energy 49.0 ± 0.6 kcal/mol
* C=CC(O)(CC)SS.N, reaction energy +19.3 ± 0.6 kcal/mol; activation energy 75.1 ± 0.6 kcal/mol  (loss of ammonia)


C[C@@H](C(=N)C(=O)S)[C@H](C)Cl
* C[C@@H](C(=[NH2+])C(=O)[S-])[C@H](C)Cl, reaction energy +7.9 ± 0.7 kcal/mol; activation energy 14.1 ± 0.7 kcal/mol  ([1,4] hydrogen shift)
* C[C@@H](C(=N)C(O)=S)[C@H](C)Cl, reaction energy +2.6 ± 0.7 kcal/mol; activation energy 38.3 ± 0.7 kcal/mol  ([1,3] hydrogen shift)
* C/C=C(/C)C(=N)C(=O)S.Cl, reaction energy +20.6 ± 0.7 kcal/mol; activation energy 56.6 ± 0.7 kcal/mol  (loss of hydrogen chloride)
* C=CC(C)C(=N)C(=O)S.Cl, reaction energy +22.0 ± 0.7 kcal/mol; activation energy 58.5 ± 0.7 kcal/mol  (loss of hydrogen chloride)
* CCC(C)Cl.N#CC(=O)S, reaction energy +18.8 ± 0.7 kcal/mol; activation energy 107.8 ± 0.7 kcal/mol


CC/N=C(/CF)OCF
* C=O.CC/N=C(\F)CF, reaction energy +16.6 ± 0.6 kcal/mol; activation energy 54.7 ± 0.7 kcal/mol  (loss of formaldehyde)
* CC/N=C/CF.O=CF, reaction energy +3.7 ± 0.6 kcal/mol; activation energy 70.1 ± 0.6 kcal/mol
* C/C=N\C(=O)CF.CF, reaction energy +9.0 ± 0.6 kcal/mol; activation energy 77.1 ± 0.7 kcal/mol  (loss of fluoromethane)
* C=C.N=C(CF)OCF, reaction energy +17.2 ± 0.6 kcal/mol; activation energy 78.4 ± 0.6 kcal/mol  (loss of ethylene)
* CC1COC(CF)=N1.F, reaction energy -8.3 ± 0.6 kcal/mol; activation energy 79.0 ± 0.7 kcal/mol  (loss of hydrogen fluoride)
* C=C(/N=C/C)OCF.F, reaction energy +14.6 ± 0.6 kcal/mol; activation energy 89.4 ± 0.7 kcal/mol  (loss of hydrogen fluoride)


C[C@H]1C=C[C@@]2(O/C2=C/S)[C@H]1N
* C[C@H]1C=C/C(=C(/[O-])C=[SH+])[C@H]1N, reaction energy -2.7 ± 2.1 kcal/mol; activation energy 19.2 ± 2.1 kcal/mol  (ring opening)
* C[C@H]1CC=C(C(=O)C=S)[C@H]1N, reaction energy -27.2 ± 0.8 kcal/mol; activation energy 50.2 ± 0.8 kcal/mol


CC(C)(O)C(=O)C(F)Cl
* CC1(C)O[C@]1(O)[C@@H](F)Cl, reaction energy +13.2 ± 0.6 kcal/mol; activation energy 57.7 ± 0.6 kcal/mol
* CC(C)(O)/C(O)=C(\F)Cl, reaction energy +12.3 ± 0.6 kcal/mol; activation energy 71.7 ± 0.6 kcal/mol  ([1,3] hydrogen shift)
* CC(C)(C(=O)O)C(F)Cl, reaction energy -23.0 ± 0.6 kcal/mol; activation energy 102.0 ± 0.6 kcal/mol


CCC(N)=C=CS
* CCC([NH3+])=C=C[S-], reaction energy +31.0 ± 0.5 kcal/mol; activation energy 33.8 ± 0.5 kcal/mol  ([1,5] hydrogen shift)
* CC/C(N)=C\C=S, reaction energy -24.0 ± 0.5 kcal/mol; activation energy 39.3 ± 0.5 kcal/mol  ([1,3] hydrogen shift)
* C/C=C([NH3+])/[C-]=C/S, reaction energy +55.3 ± 0.5 kcal/mol; activation energy 78.5 ± 0.5 kcal/mol  ([1,3] hydrogen shift)


C=C1NN(SC)C=C1N
* C=C([NH-])C(=[NH2+])/C=N/SC, reaction energy +10.2 ± 2.1 kcal/mol; activation energy 37.2 ± 2.1 kcal/mol  (ring opening)
* CS/N=C/C(N)=C1/CN1, reaction energy +15.8 ± 0.6 kcal/mol; activation energy 45.9 ± 2.1 kcal/mol  ([1,5] shift of a group)


O=C1CNC(OP)C1
* O=[PH2]C1CC(=O)CN1, reaction energy -12.1 ± 0.6 kcal/mol; activation energy 42.6 ± 0.6 kcal/mol  ([1,2] shift of a group)
* O=C1CC=NC1.OP, reaction energy +12.6 ± 0.6 kcal/mol; activation energy 43.0 ± 0.6 kcal/mol
* CNC1CC(=O)PO1, reaction energy -2.3 ± 0.6 kcal/mol; activation energy 79.8 ± 0.6 kcal/mol
* OC1=CNC(OP)C1, reaction energy +12.5 ± 0.6 kcal/mol; activation energy 81.2 ± 0.6 kcal/mol  ([1,3] hydrogen shift)
* O[C@]12C[C@H](OP)N1C2, reaction energy +38.8 ± 0.6 kcal/mol; activation energy 86.6 ± 0.6 kcal/mol


C[C@]1(N)CC(=N)[C@@H]1O
* CC(=N)C/C(N)=C\O, reaction energy -8.2 ± 0.6 kcal/mol; activation energy 41.6 ± 0.6 kcal/mol
* CC(N)CC(=N)C=O, reaction energy -10.6 ± 0.6 kcal/mol; activation energy 83.1 ± 0.6 kcal/mol


C=CSC(O)S.C[C@@H](F)[C@H](C)O
* C[C@@H](F)[C@H](C)O[C@@H](C)S[C@@H](O)S, reaction energy -18.1 ± 0.8 kcal/mol; activation energy 49.2 ± 0.8 kcal/mol  (addition)
* C[C@H](O)[C@H](F)CCCS[C@@H](O)S, reaction energy -21.3 ± 0.8 kcal/mol; activation energy 91.0 ± 0.9 kcal/mol  (addition)